Computed reactions, easiest found (electronic energies, gas phase; products apart, ions in contact; closed-shell steps only)

C=NO/C(C(N)=O)=C(\F)OC
- C#N.COC(F)C(=O)C(N)=O: barrier 19.7 ± 0.8 kcal/mol   ΔE = -39.8 ± 0.8 kcal/mol  (loss of hydrogen cyanide)
- C=NO/C=C(\F)OC.N=C=O: barrier 69.7 ± 0.8 kcal/mol   ΔE = +17.3 ± 0.8 kcal/mol  (loss of isocyanic acid)

CN1CCNC1(/C=C/Cl)CO
- C=O.CN1CCN/C1=C/CCl: barrier 48.2 ± 0.8 kcal/mol   ΔE = +14.1 ± 0.8 kcal/mol  (loss of formaldehyde)
- CNCC/N=C(/C=C/Cl)CO: barrier 60.8 ± 0.8 kcal/mol   ΔE = +9.2 ± 0.8 kcal/mol
- CN1CCN[C@]12CO[C@H]2CCl: barrier 75.8 ± 0.8 kcal/mol   ΔE = +7.6 ± 0.8 kcal/mol
- C=NC(/C=C/Cl)(CO)N(C)C: barrier 105.3 ± 0.8 kcal/mol   ΔE = +18.0 ± 0.8 kcal/mol

ONC(=C=CONP)OO
- N=P.O=C/C=C(\NO)OO: barrier 19.4 ± 0.7 kcal/mol   ΔE = -50.0 ± 0.7 kcal/mol

C=C(Br)/N=C(/N)Br
- Br.C=C(Br)N=C=N: barrier 33.4 ± 0.6 kcal/mol   ΔE = +19.1 ± 0.6 kcal/mol  (loss of hydrogen bromide)
- C=C=NC(N)(Br)Br: barrier 41.6 ± 0.5 kcal/mol   ΔE = +20.0 ± 0.5 kcal/mol  ([1,3] shift of a group)
- NC1(Br)CC(Br)=N1: barrier 42.3 ± 0.5 kcal/mol   ΔE = +9.9 ± 0.5 kcal/mol  (ring closure (ring of 4))
- C=C(Br)NC(=N)Br: barrier 48.9 ± 0.5 kcal/mol   ΔE = +0.8 ± 0.5 kcal/mol  ([1,3] hydrogen shift)

C#C[SiH2]/C(S)=C(\C)N=C
- C#C[SiH2]C(=S)/C(C)=N\C: barrier 27.7 ± 0.6 kcal/mol   ΔE = +1.4 ± 0.6 kcal/mol  ([1,5] hydrogen shift)
- CC1=NCC=C2[SiH2]C21S: barrier 41.9 ± 0.7 kcal/mol   ΔE = -4.7 ± 0.7 kcal/mol
- C=N/C(C)=C1/[SiH2]C=CS1: barrier 55.8 ± 2.1 kcal/mol   ΔE = -30.0 ± 0.6 kcal/mol

CCC(CN)SS
- C/C=C\CN.SS: barrier 58.4 ± 0.5 kcal/mol   ΔE = +26.9 ± 0.5 kcal/mol
- C=C(CC)SS.N: barrier 64.5 ± 0.5 kcal/mol   ΔE = +13.7 ± 0.5 kcal/mol  (loss of ammonia)
- CCC(=S)CN.S: barrier 71.9 ± 2.1 kcal/mol   ΔE = +19.6 ± 0.5 kcal/mol  (loss of hydrogen sulfide)
- C=N.CCCSS: barrier 104.6 ± 0.5 kcal/mol   ΔE = +23.1 ± 0.5 kcal/mol

NCC/C=N/OCS
- C=S.NCC/C=[NH+]/[O-]: barrier 25.9 ± 0.6 kcal/mol   ΔE = +30.0 ± 0.6 kcal/mol
- C=S.NCC/C=N/O: barrier 46.0 ± 0.6 kcal/mol   ΔE = +20.0 ± 0.6 kcal/mol
- C=CNOCS.C=N: barrier 50.4 ± 0.6 kcal/mol   ΔE = +35.0 ± 0.6 kcal/mol
- C=S.NCCCN=O: barrier 55.2 ± 0.6 kcal/mol   ΔE = +35.5 ± 0.6 kcal/mol
- N#CCCN.OCS: barrier 57.4 ± 0.6 kcal/mol   ΔE = -28.8 ± 0.6 kcal/mol
- SCONC1CCN1: barrier 66.4 ± 0.6 kcal/mol   ΔE = +17.3 ± 0.6 kcal/mol

CC(N[N+](=O)[O-])=[N+](C)C
- C/C(=N/[N+](=O)O)N(C)C: barrier 36.6 ± 0.6 kcal/mol   ΔE = +3.4 ± 0.6 kcal/mol  ([1,3] hydrogen shift)
- C/N=C(\C)N[N+](=O)OC: barrier 71.6 ± 0.6 kcal/mol   ΔE = +28.0 ± 0.6 kcal/mol  ([1,5] shift of a group)
- C=C(N)N(C)C.O=[N+]=O: barrier 71.9 ± 0.6 kcal/mol   ΔE = +20.5 ± 2.1 kcal/mol